Substituent effects on [R]C(O)(O)CBr (loss of bromomethane), calculated (electronic energies, gas phase; products apart; closed-shell steps only; lowest routes found; machine-learned potential, ±3 kJ/mol)

R = 2-thienyl: OC(O)(CBr)c1cccs1 → CBr.O=C(O)c1cccs1

| R | barrier (kJ/mol) | reaction energy (kJ/mol) |
|---|---|---|
| 2-hydroxyethyl | 337 | -4 |
| 4-methylphenyl | 324 | -10 |
| tert-butyl | 313 | -7 |
| 2-thienyl | 313 | -9 |
| dimethylamino | 245 | -49 |